Retro-[4+2] cycloaddition, calculated (electronic energies, gas phase; products apart; closed-shell steps only; machine-learned potential)

reaction energy, barrier in kcal/mol
CC1(NO)N=C=CCO1 | C#C/N=C(/C)NO.C=O | +9.2 ± 0.7 | 34.1 ± 0.7
CC1=C=NSCC1C | C=CC.CC#CN=S | +42.3 ± 2.1 | 48.8 ± 0.6
CN1C=COCC1F | C/N=C/C=O.C=CF | +24.0 ± 0.6 | 60.5 ± 0.6
CC1(Br)N=NCSC1=O | C=N/N=C(/C)Br.O=C=S | -7.3 ± 0.7 | 44.5 ± 0.7
CC1=C=C(N=S)OCN1 | C=O.CC(=N)C#CN=S | +11.6 ± 2.1 | 29.4 ± 2.1
NNC1=C=C(N)C(O)(S)SS1 | NC#CC(=S)NN.OC(=S)S | +4.5 ± 0.8 | 44.4 ± 0.8
C=NC1(OO)CC=C(F)SO1 | C=CC(F)=S.C=NC(=O)OO | -10.3 ± 0.8 | 30.0 ± 0.8
CSC1(F)CCCN=C1C | C=C.C=N/C(C)=C(\F)SC | +51.9 ± 0.7 | 72.5 ± 0.7
CC1(NO)N=C=CCO1 | C=CC#N.CC(=O)NO | -45.5 ± 0.7 | 9.0 ± 0.6
C1=CSNOC1 | C=CC=S.N=O | +28.9 ± 0.4 | 31.1 ± 0.5
CC1=NC(CO)C=NC1 | C#N.C=C(C)/N=C/CO | +29.6 ± 0.6 | 53.9 ± 0.6
COC1(SC)CNC=NO1 | C=C(OC)SC.N=CN=O | +51.8 ± 0.7 | 72.1 ± 0.7